Easiest reactions found, calculated (gas phase, electronic energies; closed-shell steps only)

**C=C(C)[C@@H]1C=C[C@@H](N)O1**
* C=C(C)C(O)/C=C\C=N, Ea = 59 ± 1 kcal/mol   ΔE +11 ± 1 kcal/mol
* C=C1C[C@H]2C[C@@H]1O[C@@H]2N, Ea = 72 ± 2 kcal/mol   ΔE -10 ± 1 kcal/mol